Computed reactions and their energies (gas phase, no zero-point energy; reactants and products apart; ±0.5 kcal/mol)

product, reaction energy (kcal/mol)

Start: BrCCC1=CS1.CCN(O)CS
CCN(CS)O[C@@H]1S[C@H]1CCBr	-46.0
CCN(CS)OC1(CCBr)CS1	-46.5

---

Start: C=C(OC)SCO
C=O.COC(C)=S	3.1
C=C(S)OC.C=O	21.0
COC(=S)CCO	-16.9
C=C(O)OC.C=S	19.6
C#CSCO.CO	35.7